Calculated reactions, lowest barriers found (gas phase, no zero-point energy; reactants and products apart; closed-shell steps only)

reaction, barrier, reaction energy (eV)
C1N=C1N1NS1.NCOCO -> OCOCNC1(N2NS2)CN1 | 1.21 ± 0.04 | -1.33 ± 0.03
C1N=C1N1NS1.NCOCO -> N1NS1.OCOCNC1=NC1 | 1.64 ± 0.03 | -0.59 ± 0.03
C=CO.ClCBr -> OC(Br)CCCl | 2.64 ± 0.09 | -1.30 ± 0.02
C=CO.ClCBr -> C[C@H](O)[C@@H](Cl)Br | 2.97 ± 0.02 | -1.17 ± 0.02
C=CO.ClCBr -> OCCC(Cl)Br | 3.89 ± 0.02 | -1.00 ± 0.02
C=CO.ClCBr -> [OH2+][CH-]CC(Cl)Br | 3.92 ± 0.02 | 2.50 ± 0.02